Isomers by computed energy, kcal/mol (gas phase, no zero-point energy; best shapes found; ±0.6 kcal/mol)

| isomer | energy |
|---|---|
| CCc1cc(C)c[nH]1 | 0.0 |
| CCC1=NCC(C)=C1 | 10.1 |
| CCC1=CC(C)C=N1 | 15.4 |
| C=C1C=C(CC)NC1 | 19.4 |
| C=C(C)CN=C=CC | 46.3 |

| isomer | energy |
|---|---|
| CC(O)C(=N)C(N)N | 0.0 |
| CO/C=C(\N)C(N)N | 13.3 |
| CO[C@@H]1N[C@H](N)[C@H]1N | 20.7 |
| CO[C@@H]1[C@H](N)C1(N)N | 29.2 |

| isomer | energy |
|---|---|
| C/C=C(/N)C(C)=N | 0.0 |
| C=C/C(N)=C(/C)N | 4.1 |
| C=C[C-]([NH3+])C(=C)N | 48.8 |

| isomer | energy |
|---|---|
| C=C1CC=NN=C1CC | 0.0 |
| C=C1C[C@H]2N3N2[C@]13CC | 19.1 |
| C=C=C(CC)/N=N/C=C | 34.9 |
| C=C=C(CC)N1CC=N1 | 46.5 |

| isomer | energy |
|---|---|
| N#CCC[NH2+][B-](F)(F)F | 0.0 |
| N=C=CC[NH2+][B-](F)(F)F | 25.4 |
| N#CC(C[NH3+])[B-](F)(F)F | 28.0 |

| isomer | energy |
|---|---|
| C=C(C#N)C(C)C | 0.0 |
| C[C@@H]1C[C@]1(C)C#N | 5.3 |
| [C-]#[N+]C(=C)C(C)C | 21.4 |
| C=C1C(=N)CC1C | 22.9 |
| CC(C)C1=CC1=N | 47.0 |

| isomer | energy |
|---|---|
| COc1cnnc(Cl)c1 | 0.0 |
| CC1=C(Cl)N=NCC1=O | 8.7 |
| COC1=C=C(Cl)[N-][NH+]=C1 | 43.8 |
| C=N/N=C(/Cl)C#COC | 65.1 |
| COC1=C=C(Cl)N=NC1 | 65.3 |

| isomer | energy |
|---|---|
| C/C(=C/Br)C(=O)CNN | 0.0 |
| C/C(=C/Br)C1(O)CNN1 | 15.6 |
| C[C@@]1(CBr)O[C@]12CNN2 | 22.5 |

| isomer | energy |
|---|---|
| C=C1B(C)NCC1(C)N | 0.0 |
| C=NB(C)C(=C)C(C)N | 27.4 |
| C=NB(C)[C@@H]1C[C@]1(C)N | 32.5 |
| C=NB(C)[C@@]1(C)N[C@@H]1C | 36.8 |

| isomer | energy |
|---|---|
| C=CC(B/C(C)=C\Br)=C=O | 0.0 |
| C=CC1(C#[O+])[BH-]2C(Br)C21C | 29.6 |
| C[C@@]1(C2=CCC2=O)B[C@H]1Br | 35.4 |